Isomers, calculated energies in kcal/mol (gas phase, electronic energies; best shapes found; machine-learned potential, ±0.6 kcal/mol)

| isomer | energy |
|---|---|
| CCNC(=O)C=O | 0.0 |
| CCOC(=N)C=O | 17.2 |
| CC/N=C(/O)C=O | 17.7 |
| CCN1C(=O)C1O | 39.2 |
| CC/N=C1\OC1O | 43.1 |

---

| isomer | energy |
|---|---|
| CSN1COC(=N)N1 | 0.0 |
| CSN(N)COC#N | 16.3 |
| CSN([NH3+])[CH-]OC#N | 85.4 |

---

| isomer | energy |
|---|---|
| C=C1[C@@H](C)CSC[C@@]1(F)Br | 0.0 |
| C=C1[C@@H](C)CS[C@@]1(F)CBr | 0.6 |
| C=C(C(C)C)C(F)(Br)C=S | 22.3 |

---

| isomer | energy |
|---|---|
| CC(=O)OCSSCO | 0.0 |
| CC1(O)OCSSCO1 | 8.9 |
| CC(O)(OC=S)OCS | 23.5 |